Loss of hydrogen fluoride, calculated (electronic energies, gas phase; products apart; closed-shell steps only; machine-learned potential, ±0.6 kcal/mol)

reaction energy, barrier in kcal/mol
CCC1=C(F)C=CN(CN)C1 | CCC1=C=C=CN(CN)C1.F | +81.1 | 103.0
CC(C)(F)C1(C)CCC1 | C=C(C)C1(C)CCC1.F | +18.6 | 55.6
CC1(F)CCN1 | CC1=NCC1.F | +14.2 | 41.7
C[BH2-]N(C#[S+])CCF | C=CN([BH2-]C)C#[S+].F | +12.9 | 67.8
CCC(F)(Cl)C(C)=O | C/C=C(/Cl)C(C)=O.F | +14.6 | 66.7